Computed reactions and their energies (gas phase, no zero-point energy; reactants and products apart; closed-shell steps only)

C=C1NOC1=S.CNC(S)CBr
1. C=C1NO[C@@]1(S)S[C@@H](CBr)NC; ΔE -5 ± 1 kcal/mol  (addition)

---

O=NC1=C[SiH2]C=C1
1. O=NC1=CC=[SiH]C1; ΔE 11 ± 2 kcal/mol  ([1,5] hydrogen shift)
2. C1=CC2=NOC2[SiH2]1; ΔE 12 ± 2 kcal/mol  (ring closure (ring of 4))
3. O=NC1=CC[SiH]=C1; ΔE 17 ± 2 kcal/mol  ([1,5] hydrogen shift)

---

C#CC(C)(N)C#N
1. CC1(C#N)[C-]=C[NH2+]1; ΔE 54 ± 1 kcal/mol  (ring closure (ring of 4))
2. C#CC(=C)C#N.N; ΔE 13 ± 1 kcal/mol  (loss of ammonia)
3. C#C.CC(=N)C#N; ΔE 17 ± 1 kcal/mol  (loss of acetylene)
4. C=C1NC1(C)C#N; ΔE 2 ± 1 kcal/mol

---

CC(N)([SiH3])C#N
1. CC(N)=C=N[SiH3]; ΔE 12 ± 1 kcal/mol  ([1,3] shift of a group)
2. C=C([SiH3])C#N.N; ΔE 12 ± 1 kcal/mol  (loss of ammonia)
3. CC1(C#N)N[SiH2]1.[H][H]; ΔE 32 ± 1 kcal/mol  (loss of hydrogen)

---

COCC(N)(C#N)C(F)F
1. CO/C=C(\C#N)C(F)F.N; ΔE 12 ± 1 kcal/mol  (loss of ammonia)
2. CNC(C#N)(CO)C(F)F; ΔE 0 ± 1 kcal/mol
3. N=C1COCC1(N)C(F)F; ΔE -4 ± 1 kcal/mol
4. COCC(N)C(F)(F)C#N; ΔE 6 ± 1 kcal/mol
5. COC.N#CC(=N)C(F)F; ΔE 28 ± 1 kcal/mol

---

N#CC(N)(Cc1ccccc1)C(F)(F)F
1. N.N#C/C(=C/c1ccccc1)C(F)(F)F; ΔE 16 ± 1 kcal/mol  (loss of ammonia)